Isomers by computed energy, kJ/mol (electronic energies, gas phase; best shapes found; machine-learned potential, ±3 kJ/mol)

| isomer | energy |
|---|---|
| C/C=C(C)\C=C/F | 0 |
| C=C/C(C)=C\CF | 6 |
| CC1(/C=C\F)CC1 | 43 |

| isomer | energy |
|---|---|
| O=C=CC1(Br)CC(S)=C1O | 0 |
| C#COC(=S)/C(O)=C(\C)Br | 120 |
| C#CO/C(S)=C(\O)C(=C)Br | 182 |
| C#COC1(S)CC(Br)=C1O | 184 |

| isomer | energy |
|---|---|
| O=C1CN[C@@H]2CS[C@H]12 | 0 |
| OC1=CN[C@@H]2CS[C@H]12 | 39 |
| NCC(=O)C1C=CS1 | 56 |
| [O-]C1=CSCC=[NH+]C1 | 157 |
| O[C@@]12CN1[C@@H]1CS[C@@H]12 | 184 |

| isomer | energy |
|---|---|
| C/C=C(\C)C(O)N(N)C=O | 0 |
| C=CC(C)OCN(N)C=O | 48 |
| C=C1[C@@H](O)N(N)CO[C@@H]1C | 59 |
| C[C@H]1OCN2N[C@@]1(C)[C@H]2O | 90 |